Calculated relative energies of isomers, kJ/mol (gas phase, electronic energies; best shapes found)

| isomer | energy |
|---|---|
| C=C(C)C(N)CNC(=O)Cl | 0 |
| CC1(C)OC(Cl)=NCC1N | 29 ± 3 |
| CC1(C)O[C@]2(Cl)NC[C@H]1N2 | 56 ± 3 |
| CC(C)O/C(Cl)=N\CC=N | 112 ± 3 |
| C/N=C(/Cl)OC(C)(C)C=N | 123 ± 3 |

| isomer | energy |
|---|---|
| F[C@]12NC[C@H](OC1=S)O2 | 0 |
| FC(=C=S)OC1CNO1 | 376 ± 3 |
| FC(=C=S)O[C-]1C[NH2+]O1 | 643 ± 3 |

| isomer | energy |
|---|---|
| C[SiH2]C1=NC[C@](C)(C#N)[C@@H]1Br | 0 |
| C/N=C1\[C@H](Br)C(C)=C=N[Si@H]1C | 93 ± 3 |
| C/N=C1\[C@H](Br)C(=C=N)C[Si@@H]1C | 96 ± 3 |
| C/N=C1\[C@H](Br)C(=C=N)C[Si@H]1C | 97 ± 3 |
| C=C(C#N)C(Br)/C(=N\C)[SiH2]C | 107 ± 3 |

| isomer | energy |
|---|---|
| BC(O)CC(C)C | 0 |
| BC(CO)C(C)C | 6 ± 2 |
| [BH3-]C(C=[OH+])C(C)C | 59 ± 2 |

| isomer | energy |
|---|---|
| C[C@]1(OC=O)S[C@@H]1Cl | 0 |
| C[C@]12OCO[C@@]1(Cl)S2 | 55 ± 2 |
| CC1(C(=S)Cl)OCO1 | 119 ± 2 |

| isomer | energy |
|---|---|
| N=CC1=C(N)O[C@H](C=O)[C@H]1Br | 0 |
| N=C=C1C(=N)OC[C@@H](O)[C@H]1Br | 75 ± 3 |
| N=C=C1C(=N)O[C@H](CO)[C@H]1Br | 77 ± 3 |
| N=C=C[C@H](Br)[C@H]1COC(=N)O1 | 86 ± 3 |
| N=C=C1[C@H](Br)[C@H]2CO[C@]1(N)O2 | 93 ± 3 |

| isomer | energy |
|---|---|
| O=C=C1CN([SiH2]O)CO1 | 0 |
| C=NCC(=O)C(=O)O[SiH3] | 4 ± 3 |
| O=CC12CN(CO1)O[SiH2]2 | 178 ± 3 |
| O=C=C1CN(O[SiH3])CO1 | 273 ± 3 |

| isomer | energy |
|---|---|
| CC=C=C(O)OC | 0 |
| CO/C=C1/OC1C | 50 ± 1 |
| COC#CC(C)O | 53 ± 1 |

| isomer | energy |
|---|---|
| CC(=O)[C@H](C)[C@H](O)N(N)C=N | 0 |
| C[C@@H]1[C@@H]2ONCN2N[C@]1(C)O | 118 ± 3 |
| CC(=O)[C@H](C)[C@@H]1ONCN1N | 160 ± 3 |
| C=C(O)[C@H](C)[C@@H]1ONCN1N | 223 ± 3 |

| isomer | energy |
|---|---|
| CCC1=C(Cl)C(CO)CO1 | 0 |
| CCC(=C=C(Cl)CO)OC | 134 ± 3 |
| CCC(Cl)(C#CCO)OC | 149 ± 3 |
| CCC(Cl)(/C=C1\CO1)OC | 161 ± 3 |